Calculated reactions, lowest barriers found (gas phase, no zero-point energy; products apart; ±0.6 kcal/mol)

Reactant: C=C=C(C)SC/C=C\C
Product: C=CC(C)C(=C)C(C)=S
Barrier: 28.5 kcal/mol
Reaction energy: -15.2 kcal/mol

Reactant: C=C=C(C)SC/C=C\C
Product: C/C=C\C=S.CC#CC
Barrier: 38.4 kcal/mol
Reaction energy: 15.1 kcal/mol

Reactant: C=C=C(C)SC/C=C\C
Product: C=C=CC.C=CC(C)=S
Barrier: 55.4 kcal/mol
Reaction energy: 17.1 kcal/mol